Addition, calculated barrier (electronic energies, gas phase; relative to separate molecules; closed-shell steps only; machine-learned potential, ±0.7 kcal/mol)

barrier in kcal/mol
- N#CC1CO1.O=COO → OOC(O)N=C=C1CO1: 56
- C#CC1CO1.C=CO → CC(O)C=C=C1CO1: 39
- C#CC(C)C=C.CN(S)C(N)=S → C=CC(C)C(=C)SC(=N)N(C)S: 28
- C=C=C=C1CN1.C=c1onc(C)c1=C → Cc1noc(C)c1CCC#CC1=NC1: 12
- CC(=O)C(=N)Cl.CSN=C=N → CSN(C#N)C(N)(Cl)C(C)=O: 15
- C=COC.Clc1ccc(C2CO2)cc1 → CO[C@@H](C)[C@H]1C=C(Cl)C=C/C1=C1\CO1: 56
- O=C(O)C1CO1.c1ccoc1 → OC(O)(c1ccoc1)C1CO1: 76
- C1=CCC=C1.[SiH3]C1CO1 → C1=C[C@@H]([SiH2][C@H]2CO2)CC1: 29
- BO.c1ccc(OC2CO2)cc1 → BO[C@@H]1C=CC(O[C@@H]2CO2)=CC1: 71
- C=[O+][O-].NC(=O)C1CO1 → N/C(OCOO)=C1/CO1: 8